[R][SiH2]Cl with hydrogen chloride: computed barriers against R (gas phase, electronic energies; relative to separate molecules; lowest routes found)

R = formyl: Cl.O=C[SiH2]Cl → O=C[SiH](Cl)Cl.[H][H]

barrier, kcal/mol
Cc1ccc([SiH2]Cl)cc1.Cl → Cc1ccc([SiH](Cl)Cl)cc1.[H][H]: 31.3 ± 0.7
Cl.Cl[SiH2]c1ccccc1 → Cl[SiH](Cl)c1ccccc1.[H][H]: 32.2 ± 0.6
Cl.N[SiH2]Cl → N[SiH](Cl)Cl.[H][H]: 33.2 ± 0.3
CC(C)[SiH2]Cl.Cl → CC(C)[SiH](Cl)Cl.[H][H]: 33.5 ± 0.4
Cl.[SiH3]Cl → Cl[SiH2]Cl.[H][H]: 33.5 ± 0.3
C=CC[SiH2]Cl.Cl → C=CC[SiH](Cl)Cl.[H][H]: 33.9 ± 0.5
Cl.FC(F)[SiH2]Cl → FC(F)[SiH](Cl)Cl.[H][H]: 33.9 ± 0.5
Cl.O=C[SiH2]Cl → O=C[SiH](Cl)Cl.[H][H]: 34.1 ± 0.4
Cl.OC[SiH2]Cl → OC[SiH](Cl)Cl.[H][H]: 34.5 ± 0.3
C#C[SiH2]Cl.Cl → C#C[SiH](Cl)Cl.[H][H]: 35.8 ± 0.4
Cl.F[SiH2]Cl → F[SiH](Cl)Cl.[H][H]: 36.2 ± 0.3
Cl.Cl[SiH2]Oc1ccccc1 → Cl[SiH](Cl)Oc1ccccc1.[H][H]: 36.6 ± 0.7
CC[SiH2]Cl.Cl → CC[SiH](Cl)Cl.[H][H]: 37.3 ± 0.3
Cl.FC(F)(F)[SiH2]Cl → FC(F)(F)[SiH](Cl)Cl.[H][H]: 37.7 ± 0.5
Cl.ClC[SiH2]Cl → ClC[SiH](Cl)Cl.[H][H]: 37.8 ± 0.3
CC(=O)[SiH2]Cl.Cl → CC(=O)[SiH](Cl)Cl.[H][H]: 38.0 ± 0.4
Cl.O=[N+]([O-])[SiH2]Cl → O=[N+]([O-])[SiH](Cl)Cl.[H][H]: 38.0 ± 0.4
Cl.Cl[SiH2]Cl → Cl[SiH](Cl)Cl.[H][H]: 38.3 ± 0.3
Cl.Cl[SiH2]Br → Cl[SiH](Cl)Br.[H][H]: 38.4 ± 0.3
C[Si](C)(C)[SiH2]Cl.Cl → C[Si](C)(C)[SiH](Cl)Cl.[H][H]: 39.6 ± 0.5
Cl.O=C(O)C[SiH2]Cl → O=C(O)C[SiH](Cl)Cl.[H][H]: 39.8 ± 0.5
Cl.N#C[SiH2]Cl → N#C[SiH](Cl)Cl.[H][H]: 43.3 ± 0.3